Calculated reaction path (electronic energies, gas phase; ±0.5 kcal/mol)

C=NC(=O)/N=C(/C)C(C)=N → C=NC1(O)N=C(C)C(C)=N1

19
reactant, positions in Å
C 0.870 -0.568 3.737
N 0.361 -0.034 2.704
C 0.681 -0.687 1.483
O 0.706 -1.882 1.325
N 1.107 0.234 0.521
C 0.448 0.508 -0.530
C 1.045 1.435 -1.543
C -0.918 -0.059 -0.810
C -1.252 -0.366 -2.241
N -1.677 -0.239 0.194
H 1.517 -1.444 3.685
H 0.647 -0.140 4.708
H 1.993 1.811 -1.173
H 0.372 2.269 -1.738
H 1.207 0.917 -2.488
H -1.237 0.538 -2.848
H -2.240 -0.818 -2.309
H -0.520 -1.055 -2.661
H -2.572 -0.634 -0.092

19
transition state, 39.5 kcal/mol above the reactant
C 0.154 -0.497 3.514
N 0.025 0.184 2.451
C 0.228 -0.581 1.232
O 0.253 -1.923 1.273
N 1.271 0.123 0.475
C 0.742 0.541 -0.613
C 1.454 1.322 -1.660
C -0.656 0.030 -0.767
C -1.414 -0.057 -2.036
N -0.997 -0.506 0.354
H 0.380 -1.562 3.492
H 0.029 0.006 4.465
H 2.482 1.487 -1.355
H 0.967 2.285 -1.815
H 1.442 0.791 -2.613
H -1.605 0.944 -2.423
H -2.359 -0.571 -1.889
H -0.824 -0.587 -2.786
H -1.034 -1.642 0.623

19
product, -7.7 kcal/mol relative to the reactant
C 0.023 -0.454 3.386
N -0.136 0.094 2.255
C 0.136 -0.716 1.082
O 0.446 -2.054 1.299
N 1.266 -0.082 0.401
C 0.781 0.390 -0.682
C 1.555 1.151 -1.696
C -0.674 0.043 -0.799
C -1.548 0.399 -1.947
N -1.051 -0.626 0.222
H 0.343 -1.487 3.505
H -0.167 0.140 4.272
H 2.583 1.271 -1.368
H 1.110 2.135 -1.851
H 1.540 0.633 -2.655
H -1.590 1.482 -2.065
H -2.552 0.018 -1.785
H -1.147 -0.013 -2.873
H -0.381 -2.538 1.222

Bond lengths, start to saddle to product (Å; atoms in order): N10–H19 1.02, 1.17, 2.26; C3–N10 2.72, 1.51, 1.47; O4–H19 3.78, 1.47, 0.96


CC1(C)CC1CCO → C=CC1CC1(C)C.O (loss of water)

22
reactant, positions in Å
C -0.187 2.433 -0.552
C 0.407 1.066 -0.326
C 1.819 1.092 0.201
C 0.020 -0.014 -1.299
C -0.538 -0.019 0.115
C -0.157 -1.102 1.091
C -1.078 -2.307 0.981
O -0.976 -2.950 -0.279
H -1.205 2.361 -0.932
H 0.405 2.994 -1.278
H -0.210 3.006 0.377
H 2.245 0.094 0.287
H 2.459 1.670 -0.466
H 1.853 1.560 1.187
H 0.763 -0.763 -1.532
H -0.638 0.250 -2.114
H -1.571 0.300 0.201
H 0.867 -1.433 0.920
H -0.210 -0.717 2.114
H -0.812 -3.058 1.722
H -2.112 -2.000 1.169
H -1.088 -2.273 -0.951

22
transition state, 71.5 kcal/mol above the reactant
C -0.253 2.614 -0.260
C 0.199 1.177 -0.225
C 1.659 1.000 0.100
C -0.438 0.233 -1.208
C -0.805 0.162 0.263
C -0.421 -1.024 1.084
C -0.993 -2.285 0.794
O 0.595 -3.008 0.101
H -1.314 2.686 -0.499
H 0.301 3.178 -1.013
H -0.092 3.094 0.706
H 1.951 -0.048 0.104
H 2.275 1.519 -0.636
H 1.889 1.416 1.082
H 0.180 -0.564 -1.600
H -1.166 0.629 -1.901
H -1.772 0.597 0.498
H 0.592 -1.806 0.498
H -0.175 -0.842 2.125
H -1.103 -3.039 1.559
H -1.626 -2.406 -0.076
H 0.574 -3.093 -0.862

22
product, 9.4 kcal/mol relative to the reactant
C -0.308 2.659 -0.242
C -0.035 1.178 -0.177
C 1.402 0.823 0.103
C -0.833 0.296 -1.099
C -1.137 0.309 0.377
C -0.864 -0.874 1.229
C -0.995 -2.143 0.835
O 2.056 -2.918 -0.178
H -1.360 2.858 -0.446
H 0.281 3.123 -1.034
H -0.047 3.144 0.701
H 1.560 -0.253 0.148
H 2.051 1.225 -0.677
H 1.723 1.252 1.054
H -0.345 -0.585 -1.491
H -1.538 0.761 -1.772
H -2.025 0.857 0.673
H 1.211 -2.610 0.161
H -0.572 -0.673 2.255
H -0.814 -2.962 1.517
H -1.310 -2.386 -0.172
H 1.958 -2.893 -1.130

Bond lengths, start to saddle to product (Å; atoms in order): C6–H18 1.09, 1.41, 2.91; C7–O8 1.42, 1.88, 3.31; O8–H18 2.67, 1.27, 0.96